Calculated reactions, lowest barriers found (electronic energies, gas phase; relative to separate molecules; machine-learned potential, ±3 kJ/mol)

CC(N)P1CC1.OCN(O)S

| product | barrier (kJ/mol) | reaction energy (kJ/mol) |
|---|---|---|
| CCP(ON(S)CO)C(C)N | 199 | -136 |